Isomers, calculated energies in kcal/mol (gas phase, electronic energies; best shapes found; from a machine-learned potential, ±0.6 kcal/mol)

| isomer | energy |
|---|---|
| C[Si@]1(O)CCO[C@H]1O | 0.0 |
| C[Si](O)(C=O)CCO | 6.0 |
| C[Si@]1(CCO)O[C@@H]1O | 37.1 |

---

| isomer | energy |
|---|---|
| N#CS/C=N/C=O | 0.0 |
| S=C=NC1C=NO1 | 45.4 |
| N#CS/C=C/N=O | 50.3 |
| N#CS[C@H]1[C@H]2ON12 | 78.2 |

---

| isomer | energy |
|---|---|
| C[C@H]1CN=C[C@@H]2S[C@]12C | 0.0 |
| CC1=C(C)C(S)C=NC1 | 1.2 |
| CC1=C(C)[C@H]2S[C@H]2NC1 | 2.9 |
| CC1=C(S)CN2CC12C | 16.2 |

---

| isomer | energy |
|---|---|
| CC(S)(CCBr)/N=C\F | 0.0 |
| C/C(CCBr)=N/C(F)S | 0.2 |
| C/C(CCBr)=[NH+]/C(F)[S-] | 16.0 |

---

| isomer | energy |
|---|---|
| C=CC1=C(CC)NN1 | 0.0 |
| C/C=C1\NNC12CC2 | 11.2 |
| C/C=C(\NN)C1=CC1 | 24.5 |
| C[C@H]1[C@H]2N1NC21CC1 | 25.2 |
| CCC1=[NH+][N-]C12CC2 | 31.0 |

---

| isomer | energy |
|---|---|
| CC(C)=C1S/C1=C\NN | 0.0 |
| C=C(C)C(S)=C=CNN | 1.7 |
| CC(C)=C1S/C1=C/NN | 2.2 |
| CC(C)=C(S)C#CNN | 5.7 |